Lowest calculated barriers found (gas phase, no zero-point energy; products apart; ±0.6 kcal/mol)

Reactant: C/C=N\C(C)(F)CC
Product: C=C/N=C(/C)CC.F
Barrier: 48 kcal/mol
Reaction energy: 16 kcal/mol

* * *

Reactant: CC1=CC(=S)C1CN
Product: C/C(C=C=S)=C\CN
Barrier: 30 kcal/mol
Reaction energy: 3 kcal/mol

Reactant: CC1=CC(=S)C1CN
Product: C=N.CC1=CC(=S)C1
Barrier: 54 kcal/mol
Reaction energy: 25 kcal/mol

Reactant: CC1=CC(=S)C1CN
Product: CC(C=C=S)/C=C/N
Barrier: 60 kcal/mol
Reaction energy: 3 kcal/mol

Reactant: CC1=CC(=S)C1CN
Product: C[C@@H]1C=C2SNC[C@H]21
Barrier: 75 kcal/mol
Reaction energy: 14 kcal/mol

Reactant: CC1=CC(=S)C1CN
Product: CC1=CC(S)=C1CN
Barrier: 83 kcal/mol
Reaction energy: 40 kcal/mol

* * *

Reactant: N=C=C1COC1N
Product: N.N#CC1=COC1
Barrier: 38 kcal/mol
Reaction energy: -4 kcal/mol

Reactant: N=C=C1COC1N
Product: N=C=C(C=N)CO
Barrier: 39 kcal/mol
Reaction energy: -18 kcal/mol

Reactant: N=C=C1COC1N
Product: C=C=C=N.NC=O
Barrier: 41 kcal/mol
Reaction energy: 3 kcal/mol